Computed reactions, easiest found (electronic energies, gas phase; reactants and products apart; closed-shell steps only)

product, reaction energy, barrier (kJ/mol)

**COC1(F)CCCS1**
COC1=CCCS1.F	79 ± 2	187 ± 2
CO/C(F)=C\CCS	96 ± 2	283 ± 2
CF.O=C1CCCS1	10 ± 2	331 ± 2
C=CCC(F)(S)OC	87 ± 2	335 ± 9
COC(=S)CCCF	35 ± 2	343 ± 2
C=O.F[C-]1CCC[SH+]1	377 ± 2	373 ± 2


**CC1=NC(C)C(=N)C1**
C=CC(=N)CC(C)=N	71 ± 2	303 ± 2
C=C1C[C@]2(N)[C@H](C)N12	187 ± 2	385 ± 3
CC(C)=NC(C)C#N	22 ± 2	390 ± 2
CC/N=C(/C)CC#N	33 ± 2	402 ± 2


**CC1=NC(C=O)C=C1**
CC1=CC(C=O)C=N1	14 ± 2	83 ± 2
Cc1cccn1C=O	-82 ± 2	107 ± 2
CC1=CCC(C=O)=N1	-9 ± 2	108 ± 2
Cc1ccc(C=O)[nH]1	-93 ± 2	137 ± 2


**C/C=C1\C[C@H](C)C[C@@H]1O**
C/C=C1/C=CC(C)C1.O	34 ± 2	277 ± 2
C=CCC(O)C(=C)CC	86 ± 2	294 ± 2
C/C=C\CC(C)CC=O	39 ± 2	342 ± 2
C=C(CC)C(O)/C=C\C	81 ± 2	346 ± 8
C/C=C(/C=O)CC(C)C	6 ± 2	361 ± 2


**C=CC(N)SN.CC1=CN(CF)O1**
C=C1ON(CF)[C@H]1CC[C@H](N)SN	-127 ± 4	149 ± 4


**C=C(C)C(F)(OC=N)C(=C)N**
C=C(C)/C(F)=C(/N)CNC=O	-70 ± 3	169 ± 3
C=C(C)/C(F)=C(\N)CNC=O	-65 ± 3	170 ± 3
C=C(C)[C@]1(F)O[C@@H](N)CC1=N	-66 ± 3	172 ± 3
C#N.C=C(C)[C@]1(F)O[C@]1(C)N	51 ± 3	184 ± 3
C=C(C)[C@]1(F)O[C@@H](N)NC1=C	-52 ± 3	206 ± 3
C=C(C)C(F)(OC=N)C(C)=N	-16 ± 3	277 ± 3
C[C@H]1CCC(=N)[C@]1(F)OC=N	-74 ± 3	313 ± 9